Easiest reactions found, calculated (electronic energies, gas phase; closed-shell steps only; ±2 kJ/mol)

{
 "reactant": "C=C1NCN[SiH2]C1=C",
 "reactions_kj_mol": [
  {
   "product": "C=N[SiH2]C(=C)C(=C)N",
   "barrier": 240,
   "reaction_energy": 51
  },
  {
   "product": "C=N[SiH2]C(=C)C(C)=N",
   "barrier": 240,
   "reaction_energy": 28
  },
  {
   "product": "C=NC(=C)C(=C)[SiH2]N",
   "barrier": 245,
   "reaction_energy": 30
  },
  {
   "product": "C=C1[SiH2]NCN=C1C",
   "barrier": 246,
   "reaction_energy": -23,
   "type": "[1,3] hydrogen shift"
  },
  {
   "product": "C=C1N2CN[SiH2]C12C",
   "barrier": 355,
   "reaction_energy": 87
  }
 ]
}

---

{
 "reactant": "C=C(F)C1=C(CON)C1",
 "reactions_kj_mol": [
  {
   "product": "C/C(F)=C1/C/C1=C\\ON",
   "barrier": 177,
   "reaction_energy": -28,
   "type": "[1,5] hydrogen shift"
  },
  {
   "product": "C/C(F)=C1C=C\\1CON",
   "barrier": 276,
   "reaction_energy": 32,
   "type": "[1,5] hydrogen shift"
  }
 ]
}

---

{
 "reactant": "CS/C(C=O)=C/N",
 "reactions_kj_mol": [
  {
   "product": "CS/C(C=N)=C/O",
   "barrier": 40,
   "reaction_energy": 27,
   "type": "[1,5] hydrogen shift"
  },
  {
   "product": "CSC(C=N)C=O",
   "barrier": 276,
   "reaction_energy": 54,
   "type": "[1,3] hydrogen shift"
  },
  {
   "product": "CS[C]C(N)C=O",
   "barrier": 299,
   "reaction_energy": 248,
   "type": "[1,2] shift of a group"
  },
  {
   "product": "CO/C=C1\\SC1N",
   "barrier": 336,
   "reaction_energy": 146
  }
 ]
}